Easiest reactions found, calculated (gas phase, no zero-point energy; products apart)

product, barrier, reaction energy (kcal/mol)

From CC1(OC#CCl)CCO1
C=C1CCO1.O=C=CCl	29.9 ± 0.6	-6.9 ± 0.6
CC1=CCO1.O=C=CCl	31.4 ± 0.6	-3.2 ± 0.6
C=C.CC(=O)OC#CCl	58.6 ± 0.6	-0.9 ± 0.6
C=C(C)OC#CCl.C=O	62.9 ± 0.6	+18.6 ± 0.6

---

From F[C@]12CCC[C@@]1(N=S)C2=S
FC1=C([S-])C(=[N+]=S)CCC1	3.8 ± 2.1	-23.1 ± 2.1
FC1=C2SSN=C2CCC1	5.5 ± 2.1	-70.8 ± 2.1